Calculated reactions, lowest barriers found (gas phase, electronic energies; reactants and products apart; from a machine-learned potential, ±3 kJ/mol)

Reactions of C=NN(C)C(=C)OC

| product | reaction energy (kJ/mol) | barrier (kJ/mol) |
|---|---|---|
| C#N.C/N=C(\C)OC | -118 | 138 |
| C#CN(C)N=C.CO | 153 | 337 |
| C#COC.C/N=N\C | 220 | 360 |

---

Reactions of C=NPCC.SC1CC=CC1

| product | reaction energy (kJ/mol) | barrier (kJ/mol) |
|---|---|---|
| CC/P=N\C[C@@H]1CC[C@H](S)C1 | -100 | 94 |
| CCPNC[C@@H]1C=C[C@H](S)C1 | -99 | 146 |

---

Reactions of COP(=O)(OC)OCC(C)=O.[SiH4]

| product | reaction energy (kJ/mol) | barrier (kJ/mol) |
|---|---|---|
| CO[PH](OC)(O[SiH3])OCC(C)=O | 18 | 145 |
| COP(O)([SiH3])(OC)OCC(C)=O | 119 | 261 |
| C.COP(=O)(OC)OCC(=O)[SiH3] | 4 | 318 |
| CC=O.COP(=O)(OC)OC[SiH3] | 11 | 321 |

---

Reactions of C/C=C(/F)C(C)OC

| product | reaction energy (kJ/mol) | barrier (kJ/mol) |
|---|---|---|
| C/C=C(/F)CC.C=O | 39 | 226 |
| CC#CC(C)OC.F | 97 | 305 |
| CC=C=C(C)OC.F | 89 | 322 |